Loss of methane, calculated barrier and reaction energy (electronic energies, gas phase; products apart; closed-shell steps only)

(barrier, reaction energy; kcal/mol)
CS/C(O)=C(\O)CS>>C.O=C(CS)C(O)=S  57.4 ± 2.1  -1.5 ± 0.6
CO/N=C1\CN=COC1>>C.O=NC1=CN=COC1  77.6 ± 0.7  19.9 ± 0.7
CCC(CC)=C(C)CS>>C.C=C(CC)C(=C)CS  79.8 ± 2.1  19.3 ± 0.6
CCC(C)(O)C(F)=C(C)C>>C.CCC(=O)C(F)=C(C)C  84.5 ± 0.7  5.0 ± 0.7
CC(S)N1C=CSN=C1F>>C.FC1=NSC=CN1C=S  85.7 ± 2.1  9.3 ± 0.7
CC(=O)NCC(S)Br>>C.O=C=NCC(S)Br  87.4 ± 0.6  17.2 ± 0.6
CC(=O)NC[C@@H](Br)[C@@H]1CO1>>C.O=C=NC[C@@H](Br)[C@@H]1CO1  87.5 ± 0.7  17.2 ± 0.7
CP(Cl)CN>>C.ClP1CN1  88.3 ± 0.4  20.4 ± 0.3
C[BH-](C)/[NH+]=C\CNC(C)=O>>C.C[BH-](C)/[NH+]=C\CN=C=O  88.3 ± 0.7  19.3 ± 0.7
COCC(Br)CO>>C.O=CC(Br)CO  89.9 ± 2.1  0.4 ± 0.5
C[SiH2]/C(Cl)=C(/C)O>>C.C[SiH2]C(Cl)=C=O  90.5 ± 0.5  17.8 ± 0.5
CP(C)CC(Br)CC(=O)O>>C.C/P=C/C(Br)CC(=O)O  92.1 ± 0.7  24.4 ± 0.7
CC(Br)[Si](C)(C)C>>C.C=[Si](C)C(C)Br  94.8 ± 0.5  53.1 ± 0.5
C=C(C)C(Br)Cc1ccncc1>>C.C#CC(Br)Cc1ccncc1  119.2 ± 0.8  37.9 ± 0.8